Hydrogen shift, carried by another molecule, calculated barrier (gas phase, no zero-point energy; relative to separate molecules; closed-shell steps only; from a machine-learned potential, ±0.6 kcal/mol)

(barrier; kcal/mol)
C=C1NC1O.N=C(O)O | C=C1NC1O.NC(=O)O | 15.9
C#[N+][O-].C=CC#N | C=CC#N.[C-]#[N+]O | 50.3
C#[N+][O-].N#C/C=C\F | N#C/C=C\F.[C-]#[N+]O | 51.7
C=CC#N.N | C=C=C=N.N | 57.0
CCO.N#C/C=C\O | CCO.N=C=C=CO | 72.8
BO.C[Si](C)(C)/C=C/C#N | BO.C[Si](C)(C)C=C=C=N | 88.5